Calculated reactions, lowest barriers found (gas phase, no zero-point energy; products apart)

product, barrier, reaction energy (kcal/mol)

# C=C=C1PCCOC1(C)Br
Br.C#CC1=C(C)OCCP1	30.0 ± 0.7	+17.8 ± 0.7  (loss of hydrogen bromide)
C=CC1=PCCOC1(C)Br	50.9 ± 0.7	-12.0 ± 0.7  ([1,3] hydrogen shift)
CC1=C2P1CCOC2(C)Br	59.9 ± 2.1	+7.0 ± 0.7
C=C(Br)OCCPC#CC	64.9 ± 0.7	+23.9 ± 0.7
C=C=C(PC=C)C(C)(O)Br	79.7 ± 0.7	+13.7 ± 0.7

* * *

# NC(=O)C1(CS)[BH2-][SH+]1
N=C(O)C1(CS)[BH2-][SH+]1	47.6 ± 0.6	+16.3 ± 0.6  ([1,3] hydrogen shift)
NC(=O)C1CS[BH2-][SH+]1	68.5 ± 0.6	-12.2 ± 0.6
C=S.NC(=O)C1[BH2-][SH+]1	84.4 ± 0.6	+29.4 ± 0.6

* * *

# FC(F)(F)NC(=S)Nc1cccs1
FC(F)(F)/N=C([S-])/[NH+]=C1\CC=CS1	40.0 ± 0.9	+27.9 ± 0.9  ([1,5] hydrogen shift)
NC(F)(F)F.S=C=Nc1cccs1	47.2 ± 0.9	+11.4 ± 0.9
F.FC(F)=NC(=S)Nc1cccs1	62.0 ± 0.9	+24.0 ± 0.9  (loss of hydrogen fluoride)
FC(F)(F)NC1=N/C(=C\C=C/S)S1	75.4 ± 1.0	+40.9 ± 0.9

* * *

# COC(=O)[Si@H](Cl)[C@H](C)N
CO[Si@H](Cl)[C@H](C)N.[C-]#[O+]	32.3 ± 0.6	-14.5 ± 0.6  (loss of carbon monoxide)
CO/C([O-])=[Si](\Cl)C(C)[NH3+]	53.0 ± 0.7	+25.3 ± 0.6  ([1,3] hydrogen shift)
CO/C(O)=[Si](\Cl)C(C)N	64.6 ± 0.6	+43.9 ± 0.6  ([1,3] hydrogen shift)
CC(N)[Si](Cl)=C=O.CO	72.2 ± 0.6	+49.9 ± 0.6  (loss of methanol)